Calculated reactions, lowest barriers found (gas phase, no zero-point energy; products apart; machine-learned potential)

**N#CC(O)C[SiH3]**
→ C=CC#N.O[SiH3]: barrier 40.5 ± 0.4 kcal/mol, reaction energy -10.3 ± 0.4 kcal/mol
→ O=CC[SiH3].[C-]#[NH+]: barrier 53.2 ± 0.4 kcal/mol, reaction energy 29.7 ± 0.5 kcal/mol
→ N#C/C=C/[SiH3].O: barrier 67.4 ± 0.4 kcal/mol, reaction energy 9.5 ± 0.4 kcal/mol
→ OC1C=N[SiH2]C1: barrier 73.1 ± 0.5 kcal/mol, reaction energy -14.8 ± 0.4 kcal/mol
→ OC1C/C1=N\[SiH3]: barrier 77.1 ± 0.4 kcal/mol, reaction energy 28.9 ± 0.4 kcal/mol
→ C[SiH3].N#CC=O: barrier 92.9 ± 0.5 kcal/mol, reaction energy 18.7 ± 0.4 kcal/mol

**CC(=O)O/C=C/C(=O)CS(C)=O**
→ CC(=O)O/C=C/C([O-])=C/[S+](C)O: barrier 41.6 ± 0.8 kcal/mol, reaction energy 17.9 ± 0.8 kcal/mol
→ CC(=O)O/C=C/C([O-])=C\[S+](C)O: barrier 45.7 ± 0.8 kcal/mol, reaction energy 17.1 ± 0.8 kcal/mol
→ [CH2-][S+](C)OC(C=C=O)OC(C)=O: barrier 47.3 ± 0.8 kcal/mol, reaction energy 32.8 ± 0.9 kcal/mol
→ [CH2-][S+](O)CC(=O)/C=C/OC(C)=O: barrier 49.0 ± 0.8 kcal/mol, reaction energy 27.6 ± 0.8 kcal/mol
→ [CH2-][S+]1CC(=O)CC(OC(C)=O)O1: barrier 54.3 ± 0.8 kcal/mol, reaction energy 12.3 ± 0.9 kcal/mol
→ [CH2-][S+]1CC(O)(/C=C/OC(C)=O)O1: barrier 57.6 ± 0.9 kcal/mol, reaction energy 29.8 ± 0.9 kcal/mol
→ CSCC(=O)/C=C(\O)OC(C)=O: barrier 74.3 ± 0.8 kcal/mol, reaction energy -31.1 ± 0.8 kcal/mol
→ CC(=O)OC1CC(=O)C1S(C)=O: barrier 80.8 ± 0.9 kcal/mol, reaction energy 0.2 ± 0.8 kcal/mol

**COC(=O)C(O)(C#N)CCN**
→ CO.N#CC1(O)CCNC1=O: barrier 40.3 ± 0.8 kcal/mol, reaction energy 4.7 ± 0.8 kcal/mol
→ CO[C@]1(O)O[C@@]1(C#N)CCN: barrier 49.0 ± 0.8 kcal/mol, reaction energy 31.7 ± 0.8 kcal/mol
→ CO.N#CC(=O)CCN.[C-]#[O+]: barrier 58.3 ± 0.8 kcal/mol, reaction energy 31.3 ± 0.8 kcal/mol
→ CNCCC(O)(C#N)C(=O)O: barrier 70.9 ± 0.8 kcal/mol, reaction energy -8.4 ± 0.8 kcal/mol
→ COC(=O)C(=O)CCN.[C-]#[NH+]: barrier 71.4 ± 0.8 kcal/mol, reaction energy 32.5 ± 0.8 kcal/mol
→ COC(=O)[C@]1(O)[C]N[C@H](N)C1: barrier 82.9 ± 0.8 kcal/mol, reaction energy 28.9 ± 0.8 kcal/mol
→ CCN.COC(=O)C(=O)C#N: barrier 84.7 ± 0.8 kcal/mol, reaction energy 25.3 ± 0.8 kcal/mol
→ C=N.COC(=O)C(C)(O)C#N: barrier 108.5 ± 0.8 kcal/mol, reaction energy 21.8 ± 0.8 kcal/mol